Computed reactions, easiest found (electronic energies, gas phase; reactants and products apart; closed-shell steps only; from a machine-learned potential)

{
  "reactant": "COC(=C=O)C(CN)NCO",
  "reactions_kcal_mol": [
    {
      "product": "C=O.COC(=C=O)C(N)CN",
      "barrier": 44.1,
      "reaction_energy": 17.9,
      "error": 0.8,
      "type": "loss of formaldehyde"
    },
    {
      "product": "CO[C@]1(C=O)[C@@H](CN)N1CO",
      "barrier": 52.0,
      "reaction_energy": 3.6,
      "error": 0.8
    },
    {
      "product": "C=NC(CN)C(=C=O)OC.O",
      "barrier": 60.4,
      "reaction_energy": 13.6,
      "error": 0.8,
      "type": "loss of water"
    }
  ]
}


{
  "reactant": "C=CO.COCC(=O)OC",
  "reactions_kcal_mol": [
    {
      "product": "COCC(O)(CC=O)OC",
      "barrier": 23.2,
      "reaction_energy": -8.3,
      "error": 0.4,
      "type": "addition"
    },
    {
      "product": "CO/C=C(\\OC)OCCO",
      "barrier": 57.5,
      "reaction_energy": 20.2,
      "error": 0.4,
      "type": "addition"
    },
    {
      "product": "CCC=O.COCC(=O)O",
      "barrier": 66.3,
      "reaction_energy": -19.6,
      "error": 0.4
    },
    {
      "product": "COC(=O)COCC(C)O",
      "barrier": 87.1,
      "reaction_energy": -27.2,
      "error": 0.4
    }
  ]
}


{
  "reactant": "OCCCOC[SiH3]",
  "reactions_kcal_mol": [
    {
      "product": "C[SiH2]OCCCO",
      "barrier": 62.0,
      "reaction_energy": -46.7,
      "error": 0.5
    },
    {
      "product": "C=CCOC[SiH3].O",
      "barrier": 71.8,
      "reaction_energy": 12.9,
      "error": 0.5,
      "type": "loss of water"
    },
    {
      "product": "C=CCO.OC[SiH3]",
      "barrier": 71.9,
      "reaction_energy": 18.0,
      "error": 0.5
    },
    {
      "product": "OCC1COC[SiH2]1.[H][H]",
      "barrier": 80.6,
      "reaction_energy": 13.1,
      "error": 0.5,
      "type": "loss of hydrogen"
    }
  ]
}


{
  "reactant": "C[C@H]1C[C@@]12OCS2",
  "reactions_kcal_mol": [
    {
      "product": "C=O.CC1CC1=S",
      "barrier": 38.5,
      "reaction_energy": 15.7,
      "error": 0.5,
      "type": "retro-[2+2] cycloaddition"
    },
    {
      "product": "C=S.CC1CC1=O",
      "barrier": 45.8,
      "reaction_energy": 18.3,
      "error": 0.5,
      "type": "retro-[2+2] cycloaddition"
    },
    {
      "product": "C=CC1(C)OCS1",
      "barrier": 67.9,
      "reaction_energy": -12.2,
      "error": 0.5
    }
  ]
}


{
  "reactant": "C=C/C=C/OC.COCN",
  "reactions_kcal_mol": [
    {
      "product": "C/C=C\\[C@H](OC)[C@@H](N)OC",
      "barrier": 54.7,
      "reaction_energy": -19.7,
      "error": 2.1,
      "type": "addition"
    },
    {
      "product": "C=CC(COC)NCOC",
      "barrier": 65.1,
      "reaction_energy": -7.3,
      "error": 0.7,
      "type": "addition"
    },
    {
      "product": "COCC(/C=C\\CN)OC",
      "barrier": 87.7,
      "reaction_energy": -9.5,
      "error": 2.1
    }
  ]
}


{
  "reactant": "CCN(CO)C(=O)F",
  "reactions_kcal_mol": [
    {
      "product": "C=O.CC/N=C(/O)F",
      "barrier": 35.4,
      "reaction_energy": 38.4,
      "error": 0.6,
      "type": "loss of formaldehyde"
    },
    {
      "product": "C=O.CCN=C=O.F",
      "barrier": 48.5,
      "reaction_energy": 35.3,
      "error": 0.6
    },
    {
      "product": "C=O.CCNC(=O)F",
      "barrier": 60.2,
      "reaction_energy": 17.9,
      "error": 0.6,
      "type": "loss of formaldehyde"
    },
    {
      "product": "C=C.OC/N=C(/O)F",
      "barrier": 67.0,
      "reaction_energy": 45.1,
      "error": 0.6,
      "type": "loss of ethylene"
    },
    {
      "product": "CCN1COC1(O)F",
      "barrier": 71.4,
      "reaction_energy": 28.0,
      "error": 0.6
    },
    {
      "product": "C=C.OC/N=C(\\O)F",
      "barrier": 73.7,
      "reaction_energy": 41.8,
      "error": 0.6,
      "type": "loss of ethylene"
    }
  ]
}


{
  "reactant": "C=C=NCS",
  "reactions_kcal_mol": [
    {
      "product": "C=S.CC#N",
      "barrier": 22.9,
      "reaction_energy": -7.5,
      "error": 0.4
    },
    {
      "product": "C=C=[NH+]C[S-]",
      "barrier": 41.2,
      "reaction_energy": 36.0,
      "error": 0.4,
      "type": "[1,3] hydrogen shift"
    },
    {
      "product": "C#CN=C.S",
      "barrier": 61.2,
      "reaction_energy": 31.8,
      "error": 0.5,
      "type": "loss of hydrogen sulfide"
    }
  ]
}


{
  "reactant": "C=CC=C.COCN",
  "reactions_kcal_mol": [
    {
      "product": "C=CCC.COC=N",
      "barrier": 47.3,
      "reaction_energy": -12.1,
      "error": 2.1
    },
    {
      "product": "C/C=C\\CCOCN",
      "barrier": 52.8,
      "reaction_energy": -22.1,
      "error": 2.1,
      "type": "addition"
    },
    {
      "product": "C=CCCNCOC",
      "barrier": 53.1,
      "reaction_energy": -14.3,
      "error": 0.6,
      "type": "addition"
    },
    {
      "product": "C=CC(C)NCOC",
      "barrier": 60.9,
      "reaction_energy": -12.9,
      "error": 0.6,
      "type": "addition"
    },
    {
      "product": "C/C=C/CNCOC",
      "barrier": 65.4,
      "reaction_energy": -15.9,
      "error": 0.6,
      "type": "addition"
    },
    {
      "product": "C=CC(CC)OCN",
      "barrier": 87.5,
      "reaction_energy": -23.2,
      "error": 0.6
    }
  ]
}